Isomers by computed energy, eV (gas phase, electronic energies; best shapes found; machine-learned potential, ±0.03 eV)

COP(C)(=O)OC(C)C  0.00
COP(=O)(OC)C(C)C  0.33
COP(O)(OC)=C(C)C  2.38
COP1(O)(C(C)C)CO1  2.47

C=CC(=O)C(N=C)=C(C)C  0.00
C=CC(=O)/C(=N/C)C(=C)C  0.01
C=CC(=O)C1=NCC1(C)C  0.02
C=C/C(O)=C(\N=C)C(=C)C  0.22
C=CC(=O)[C@@]1(N=C)C[C@H]1C  0.35